Calculated reactions, lowest barriers found (gas phase, no zero-point energy; products apart; closed-shell steps only; from a machine-learned potential)

Reactions of C#CC1(O)CCONO1
→ C#CC(=O)CCO.N=O: ΔE +1 ± 1 kcal/mol, activation energy 32 ± 1 kcal/mol
→ C=C=C(O)CCON=O: ΔE -12 ± 1 kcal/mol, activation energy 35 ± 1 kcal/mol
→ C#CC(=O)CCONO: ΔE +3 ± 1 kcal/mol, activation energy 47 ± 1 kcal/mol
→ N=O.OC1=C=COCC1: ΔE +16 ± 1 kcal/mol, activation energy 61 ± 1 kcal/mol
→ C#C.O=C1CCONO1: ΔE +3 ± 1 kcal/mol, activation energy 66 ± 1 kcal/mol  (loss of acetylene)

---

Reactions of OCC(O)/C(Cl)=C/F
→ C=O.O/C=C(\Cl)CF: ΔE +16 ± 1 kcal/mol, activation energy 50 ± 1 kcal/mol  (loss of formaldehyde)
→ C=C(O)/C(Cl)=C/F.O: ΔE +8 ± 1 kcal/mol, activation energy 74 ± 1 kcal/mol  (loss of water)
→ Cl.O=C(/C=C/F)CO: ΔE 0 ± 1 kcal/mol, activation energy 77 ± 1 kcal/mol  (loss of hydrogen chloride)
→ O.O/C=C/C(Cl)=C/F: ΔE +9 ± 1 kcal/mol, activation energy 80 ± 1 kcal/mol  (loss of water)
→ OC[C@@H]1O[C@@]1(Cl)CF: ΔE +11 ± 1 kcal/mol, activation energy 82 ± 1 kcal/mol
→ F/C=C\Cl.O=CCO: ΔE +17 ± 1 kcal/mol, activation energy 86 ± 1 kcal/mol

---

Reactions of C=NOCOCCO
→ C#N.OCCOCO: ΔE -26 ± 1 kcal/mol, activation energy 55 ± 2 kcal/mol  (loss of hydrogen cyanide)
→ C=COCON=C.O: ΔE +9 ± 1 kcal/mol, activation energy 75 ± 1 kcal/mol  (loss of water)
→ C=NOCCO.C=O: ΔE +14 ± 1 kcal/mol, activation energy 77 ± 1 kcal/mol  (loss of formaldehyde)
→ C=CO.C=NOCO: ΔE +10 ± 1 kcal/mol, activation energy 78 ± 1 kcal/mol
→ OC1CNOCOC1: ΔE -10 ± 1 kcal/mol, activation energy 94 ± 1 kcal/mol